Lowest calculated barriers found (gas phase, no zero-point energy; relative to separate molecules)

C=C/C=C\CC#N.C=COC
  CO[C@@H]1CC=C[C@@H](CC#N)C1   Ea = 138 ± 3 kJ/mol   ΔE -179 ± 3 kJ/mol  ([4+2] cycloaddition)
C=C/C=C/C(F)(F)F.C=COC
  CO[C@@H]1CCC=C[C@@H]1C(F)(F)F   Ea = 93 ± 4 kJ/mol   ΔE -167 ± 4 kJ/mol  ([4+2] cycloaddition)
  C=C=C[C@@H]([C@H](C)OC)C(F)(F)F   Ea = 211 ± 4 kJ/mol   ΔE -32 ± 4 kJ/mol  (addition)
  C=C[C@@H]1C[C@H](OC)[C@H]1C(F)(F)F   Ea = 261 ± 4 kJ/mol   ΔE -82 ± 4 kJ/mol  ([2+2] cycloaddition)
  C=C[C@@H](CC=O)[C@H](C)C(F)(F)F   Ea = 327 ± 4 kJ/mol   ΔE -164 ± 4 kJ/mol
C=C/C=C/C#CC.C=COC
  C=C[C@@H]1C=C=C(C)C[C@H]1OC   Ea = 139 ± 2 kJ/mol   ΔE -26 ± 2 kJ/mol  ([4+2] cycloaddition)
  C=CC(C=C=CC)C(=C)OC   Ea = 265 ± 2 kJ/mol   ΔE -69 ± 2 kJ/mol  (addition)
C=C/C=C/OC.C=COC
  CO[C@@H]1CC=C[C@@H](OC)C1   Ea = 120 ± 2 kJ/mol   ΔE -152 ± 2 kJ/mol  ([4+2] cycloaddition)
  CO[C@H]1C=CCC[C@H]1OC   Ea = 124 ± 2 kJ/mol   ΔE -145 ± 2 kJ/mol  ([4+2] cycloaddition)
C=C/C=C/Cl.CN
  CNC/C=C\CCl   Ea = 140 ± 2 kJ/mol   ΔE -58 ± 2 kJ/mol  (addition)
  CNCC/C=C/Cl   Ea = 192 ± 2 kJ/mol   ΔE -65 ± 2 kJ/mol  (addition)
  C=CCC(Cl)NC   Ea = 196 ± 2 kJ/mol   ΔE -91 ± 2 kJ/mol  (addition)
  CNC(C)/C=C/Cl   Ea = 226 ± 2 kJ/mol   ΔE -72 ± 2 kJ/mol  (addition)
C=CC=C.CN
  C/C=C\CNC   Ea = 141 ± 2 kJ/mol   ΔE -64 ± 2 kJ/mol  (addition)
  C=CCCNC   Ea = 205 ± 2 kJ/mol   ΔE -60 ± 2 kJ/mol  (addition)
  C/C=C\CCN   Ea = 210 ± 9 kJ/mol   ΔE -97 ± 2 kJ/mol  (addition)
  C=CC(C)NC   Ea = 222 ± 2 kJ/mol   ΔE -69 ± 2 kJ/mol  (addition)
  C/C=C/CNC   Ea = 251 ± 2 kJ/mol   ΔE -70 ± 2 kJ/mol  (addition)
C=C/C=C/C1CC1.CN
  CNC/C=C\CC1CC1   Ea = 155 ± 3 kJ/mol   ΔE -47 ± 3 kJ/mol  (addition)
  C=CC(CN)CC1CC1   Ea = 386 ± 3 kJ/mol   ΔE -77 ± 3 kJ/mol  (addition)
C=C/C=C/C=C.CN
  C=CC(/C=C\C)NC   Ea = 161 ± 2 kJ/mol   ΔE -42 ± 2 kJ/mol  (addition)
  C=CC/C=C\CCN   Ea = 246 ± 9 kJ/mol   ΔE -68 ± 2 kJ/mol  (addition)